Computed reactant, transition state and product (electronic energies, gas phase; ±0.03 eV)

CN(C)C(O)C1=NCC1 → CNC.O=CC1=NCC1 (loss of dimethylamine)

Start (Å)
C -1.6 2.1 0.3
N -0.7 1.0 0.5
C -1.3 -0.0 1.3
C -0.2 0.5 -0.8
O 0.5 1.5 -1.5
C 0.6 -0.8 -0.6
N 0.3 -1.9 -1.1
C 1.6 -2.4 -0.5
C 1.9 -1.0 -0.0
H -1.1 2.9 -0.3
H -1.8 2.5 1.3
H -2.5 1.8 -0.2
H -0.6 -0.9 1.5
H -1.7 0.4 2.2
H -2.2 -0.5 0.8
H -1.1 0.2 -1.5
H 1.1 1.8 -0.8
H 1.5 -3.2 0.3
H 2.3 -2.8 -1.3
H 2.8 -0.5 -0.5
H 2.0 -0.9 1.1

Saddle point (Å), 1.55 eV above the start
C -1.9 1.9 0.2
N -0.6 1.2 0.4
C -0.7 0.2 1.5
C 0.1 0.7 -0.9
O 1.1 1.7 -0.8
C 0.6 -0.7 -0.8
N -0.0 -1.8 -1.1
C 1.2 -2.6 -0.7
C 1.9 -1.3 -0.3
H -1.7 2.6 -0.7
H -2.2 2.4 1.0
H -2.7 1.2 -0.1
H 0.2 -0.2 1.8
H -1.1 0.8 2.4
H -1.4 -0.6 1.3
H -0.6 0.8 -1.7
H 0.3 1.9 0.3
H 1.0 -3.3 0.1
H 1.6 -3.1 -1.6
H 2.8 -1.0 -1.0
H 2.2 -1.1 0.7

Product (Å), 0.43 eV from the start
C -1.9 1.8 0.5
N -0.6 1.2 0.8
C -0.8 -0.0 1.7
C 0.4 0.8 -1.8
O 1.3 1.7 -1.9
C 0.8 -0.5 -1.2
N 0.0 -1.5 -1.2
C 1.1 -2.3 -0.6
C 2.0 -1.1 -0.6
H -1.7 2.7 -0.1
H -2.5 2.0 1.4
H -2.4 1.1 -0.1
H 0.2 -0.4 2.0
H -1.4 0.2 2.6
H -1.3 -0.8 1.1
H -0.6 1.0 -2.1
H -0.0 1.8 1.3
H 0.8 -2.7 0.4
H 1.4 -3.2 -1.2
H 2.9 -1.2 -1.2
H 2.3 -0.7 0.4

Bond lengths, start to saddle to product (Å; atoms in order): N2–C4 1.45, 1.56, 2.84; O5–H17 0.96, 1.36, 3.48; N2–H17 2.39, 1.21, 1.01